Partners for COCC1CN1: lowest computed barriers found (gas phase, electronic energies; relative to separate molecules; closed-shell steps only)

barrier and reaction energy in kJ/mol
hydrogen cyanide → COCC1CN1C=N   214 ± 2   -50 ± 2
ozone → OOOCOCC1CN1   75 ± 9   -212 ± 3
hydrogen sulfide → COCC(N)CS   191 ± 2   -139 ± 2
methylamine → CNCC(N)COC   244 ± 2   -130 ± 2
vinyl alcohol → COC[C@H]1CN1[C@@H](C)O   235 ± 3   -102 ± 3
hydroxyborane → CNC(BO)COC   195 ± 2   -146 ± 2